Loss of water, calculated reaction energy and barrier (electronic energies, gas phase; products apart; closed-shell steps only; machine-learned potential)

reaction energy, barrier in kJ/mol
- CNC(/C=C(/N)F)=C(/C)NO → C/N=C(\C=C(\N)F)C(C)=N.O: -133 ± 3, 76 ± 3
- CC(SP(C)F)/C(S)=C(/O)S → CC(SP(C)F)C(S)=C=S.O: +77 ± 3, 186 ± 3
- CONC(N)(O)O → CONC(N)=O.O: -26 ± 2, 186 ± 2
- N[C@H](O)C1=NC[C@@H]1CF → N=CC1=NCC1CF.O: +57 ± 3, 253 ± 3
- N/C(=C\P)SC(N)O → N=CS/C(N)=C/P.O: +51 ± 2, 258 ± 2
- OC1(Br)C=COC1 → Brc1ccoc1.O: +5 ± 2, 275 ± 2
- CN(O)C(C)(Cl)SCN → C=NC(C)(Cl)SCN.O: -79 ± 3, 290 ± 3
- OCPCC(O)(O)Cl → O.OCP/C=C(\O)Cl: +80 ± 2, 302 ± 2
- CCC(O)(Cl)/C(=C/S)SC → CC/C(Cl)=C(\C=S)SC.O: +77 ± 3, 312 ± 3
- OCPCC(O)(O)Cl → O.OCP/C=C(/O)Cl: +93 ± 2, 313 ± 2
- NC(=O)[C@H](O)[C@H](O)C=O → NC(=O)/C=C(\O)C=O.O: +26 ± 3, 318 ± 3
- O=C[C@H](O)[C@H](O)CO → C=C(O)C(O)C=O.O: +43 ± 1, 318 ± 2
- NC[C@H](O)[C@@H](O)C=O → NC/C(O)=C\C=O.O: +11 ± 2, 341 ± 2
- O=C[C@H](O)[C@@H](O)CC(=O)O → O.O=C/C=C(/O)CC(=O)O: +28 ± 2, 354 ± 2
- CC[C@H](O)[C@@H](O)C=O → CCC(O)C=C=O.O: +60 ± 1, 363 ± 1